Computed reactions and their energies (electronic energies, gas phase; products apart; ±0.6 kcal/mol)

C=C(CC)C(=C)CSC
- C=C(C)C(=C)CC.C=S: ΔE 24.9 kcal/mol
- C=C.C=C=C(C)CSC: ΔE 38.4 kcal/mol
- C=C1[C@H](C)[C@]1(C)CSC: ΔE 18.5 kcal/mol